[R]C=CC#N with hydrazine (addition): calculated barriers against R (gas phase, electronic energies; relative to separate molecules; closed-shell steps only; lowest routes found; from a machine-learned potential, ±0.6 kcal/mol)

R = fluoromethyl: N#C/C=C/CF.NN → N#CC(CCF)NN

| R | barrier (kcal/mol) | reaction energy (kcal/mol) |
|---|---|---|
| 4-pyridyl | 57.0 | -18.2 |
| fluoromethyl | 47.1 | -20.8 |
| methyl | 59.6 | -18.6 |
| dimethylamino | 67.5 | -9.8 |
| acetyl | 43.5 | -19.3 |